Easiest reactions found, calculated (gas phase, no zero-point energy; products apart; closed-shell steps only; from a machine-learned potential, ±0.02 eV)

CC(C)=C1CCCC(C)=C1O

| product | barrier (eV) | reaction energy (eV) | kind |
|---|---|---|---|
| C=C.C=C(C)C(O)=C=C(C)C | 3.47 | 2.47 | retro-[4+2] cycloaddition |